Calculated reactions (gas phase, no zero-point energy; products apart; ±0.02 eV)

O=C(F)[C:1]#C[O:2][CH2:3][OH:4] → O=C(F)[CH:1]=C=[O:2].[CH2:3]=[O:4] (loss of formaldehyde): broken O2–C3, O4–H5; formed C1–H5; barrier 0.90 eV   ΔE -0.92 eV

O=[C:1](C#C[O:3][CH2:4][OH:5])[F:2] → O=[C:1]=C=C=[O:3].[CH2:4]=[O:5].[FH:2] (fragmentation): broken C1–F2, O3–C4, O5–H6; formed F2–H6; barrier 0.94 eV   ΔE -0.16 eV

O[CH2:3][O:2]C#CC(F)=[O:1] → O[CH2:3][O:1]C(F)=C=C=[O:2] ([1,5] shift of a group): broken O2–C3; formed O1–C3; barrier 1.87 eV   ΔE -0.20 eV

O=C(F)C#C[O:1][CH2:2][OH:3] → O=C(F)C#C[OH:1].[CH2:2]=[O:3] (loss of formaldehyde): broken O1–C2, O3–H4; formed O1–H4; barrier 1.95 eV   ΔE 0.73 eV